Calculated relative energies of isomers, kJ/mol (gas phase, electronic energies; best shapes found; machine-learned potential)

C/C(Cl)=C(/N)C=O < NC1=C(Cl)CCO1 < C=C(Cl)C(=N)OC < C=C(Cl)C(=N)CO < C=C(Cl)C1(N)CO1 < C[C@@]1(Cl)N[C@]12CO2 < C=C(Cl)C(=[NH2+])C[O-]
0, 20 ± 2, 49 ± 2, 52 ± 2, 124 ± 2, 201 ± 2, 240 ± 2

OC1=C[C@@H]2O[C@@H](S)[C@H]1CS2 < OC1=C[C@H](O)SC[C@@H]1C=S < OC1=CC(OC=S)SCC1 < O=C=C[C@@H]1O[C@@H](S)CCS1
0, 20 ± 3, 23 ± 3, 30 ± 3

C=N[C@@]1(O[C@@H](N)F)CN1 < CN1N[C@@H](F)O[C@@]12CN2 < CN(/N=C/F)C1(O)CN1 < CN(NC(O)F)C1=NC1 < CNNC(F)OC1=NC1
0, 55 ± 3, 93 ± 3, 100 ± 3, 152 ± 3

c1coc(-c2cnco2)c1 < C=C=CC(=O)c1cnco1 < O=CC=C=Cc1cnco1
0, 120 ± 3, 122 ± 3

COC1=PCNC1PN < COC1(PN)C=NCP1 < CO[C@@]12PCN[C@@H]1P2N
0, 8 ± 3, 25 ± 3

C[C@@H]1C[C@@H](O)OO1 < CC(CC=O)OO < CC(/C=C/O)OO
0, 36 ± 1, 74 ± 1

FC1=CC(Br)C(F)=C1Cl < FC1=C(Cl)C(F)C(Br)=C1 < FC1=CC(Br)=C(F)C1Cl < FC1=C(Cl)C=C(Br)C1F
0, 8 ± 3, 14 ± 3, 17 ± 3

O=CC1CCN=C1Br < C=CC/C=N\C(=O)Br < BrC1=NCCC=CO1 < Br[C@@]12NCC=C[C@@H]1O2 < C=C[C@@H]1O[C@]1(Br)N=C < Br[C-]1N=CCCC=[O+]1
0, 30 ± 2, 61 ± 2, 98 ± 2, 172 ± 2, 245 ± 9

CC1C=NNC(=O)C1 < C[C@@H]1C=NN[C@H]1C=O < O=CCC1C=NNC1 < C[C@@H]1C=NN[C@@H]1C=O < C[C@@H]1C[C@@H]2N=N[C@H]1O2 < CC(C=[N+]=[N-])CC=O < C/C(=C\N=N)CC=O
0, 92 ± 2, 96 ± 2, 98 ± 2, 102 ± 2, 158 ± 2, 160 ± 2

COP(=O)(OC)C(C)C[N+](=O)[O-] < COP(=O)(OC)C(C)CON=O < COP(=O)(OC)C(C)/C=[N+](\[O-])O
0, 12 ± 4, 47 ± 4